O=Cc1ccncc1 with 15 partners: lowest computed barriers found (gas phase, electronic energies; reactants and products apart; closed-shell steps only)

hydrogen chloride: O=CC1=CC(Cl)NC=C1, barrier 54 ± 3 kJ/mol, ΔE 19 ± 3 kJ/mol
vinyl alcohol: O=CCC(O)c1ccncc1, barrier 58 ± 3 kJ/mol, ΔE -99 ± 3 kJ/mol
hydroxyborane: OBOCc1ccncc1, barrier 63 ± 3 kJ/mol, ΔE -218 ± 3 kJ/mol
phosphaethene: O=CC1=C[C@@H]2N=C[C@H]1CP2, barrier 64 ± 3 kJ/mol, ΔE -67 ± 3 kJ/mol
furan: C1=C[C@@H]2O[C@H]1O[C@H]2c1ccncc1, barrier 102 ± 4 kJ/mol, ΔE 15 ± 4 kJ/mol
1,3-butadiene: C1=CCC(c2ccncc2)OC1, barrier 107 ± 4 kJ/mol, ΔE -98 ± 4 kJ/mol
hydrogen sulfide: O=CC1=CC(S)NC=C1, barrier 125 ± 3 kJ/mol, ΔE 21 ± 3 kJ/mol
methanol: COC(O)c1ccncc1, barrier 138 ± 3 kJ/mol, ΔE -53 ± 3 kJ/mol
methanethiol: CSC(O)c1ccncc1, barrier 143 ± 3 kJ/mol, ΔE -59 ± 3 kJ/mol
hydrogen fluoride: OC(F)c1ccncc1, barrier 148 ± 3 kJ/mol, ΔE -33 ± 3 kJ/mol
silane: [SiH3]OCc1ccncc1, barrier 152 ± 3 kJ/mol, ΔE -165 ± 3 kJ/mol
hydrogen cyanide: O=CC1=C[C@H]2N=C[C@@H]1C=N2, barrier 155 ± 3 kJ/mol, ΔE 52 ± 3 kJ/mol
pyridine: O=CC1=C[C@@H]2N=C[C@H]1[C@@H]1N=CC=C[C@@H]12, barrier 182 ± 4 kJ/mol, ΔE 94 ± 4 kJ/mol
hydrazine: NNC=O.c1ccncc1, barrier 267 ± 3 kJ/mol, ΔE -60 ± 3 kJ/mol
trimethylamine: CC(=O)c1ccncc1.CNC, barrier 372 ± 9 kJ/mol, ΔE -42 ± 4 kJ/mol